Calculated start, saddle point and product (gas phase, no zero-point energy; machine-learned potential, ±0.5 kcal/mol)

CCCCC(O)Cl → CCCCC=O.Cl (loss of hydrogen chloride)

Reactant (Å):
C 1.5 2.1 -1.0
C 1.1 0.7 -1.0
C 0.1 0.4 0.1
C -0.4 -1.0 0.0
C -1.4 -1.4 1.1
O -1.7 -2.7 1.1
Cl -2.9 -0.4 1.0
H 2.3 2.3 -1.7
H 2.0 2.4 -0.0
H 0.7 2.8 -1.2
H 2.0 0.0 -0.8
H 0.7 0.4 -2.0
H -0.8 1.1 -0.1
H 0.5 0.6 1.1
H -0.9 -1.3 -0.9
H 0.4 -1.7 0.2
H -1.0 -1.1 2.1
H -2.3 -3.0 1.8

Transition state (Å), 33.0 kcal/mol above it:
C 1.5 2.1 -1.1
C 1.1 0.6 -1.0
C 0.1 0.3 0.0
C -0.2 -1.2 0.1
C -1.2 -1.5 1.1
O -2.0 -2.5 0.9
Cl -3.4 -0.3 1.8
H 2.2 2.4 -1.9
H 1.9 2.4 -0.1
H 0.6 2.7 -1.2
H 2.0 0.0 -0.9
H 0.7 0.4 -2.0
H -0.8 0.8 -0.1
H 0.5 0.6 1.0
H -0.5 -1.6 -0.9
H 0.7 -1.7 0.3
H -1.1 -1.0 2.1
H -2.7 -2.3 1.5

Product (Å), at 5.4 kcal/mol:
C 1.8 2.0 -1.3
C 1.4 0.5 -1.1
C 0.2 0.3 -0.1
C -0.2 -1.1 0.0
C -1.3 -1.3 1.0
O -2.4 -1.7 0.7
Cl -4.0 -1.5 3.3
H 2.6 2.1 -2.0
H 2.1 2.4 -0.3
H 0.9 2.6 -1.6
H 2.2 -0.0 -0.7
H 1.1 0.1 -2.1
H -0.7 0.9 -0.5
H 0.4 0.8 0.8
H -0.4 -1.6 -0.9
H 0.7 -1.7 0.5
H -1.2 -0.9 2.0
H -3.5 -1.7 2.1

Bond lengths, start to saddle to product (Å; atoms in order): C5–Cl7 1.82, 2.61, 3.56; O6–H18 0.96, 1.01, 1.82; Cl7–H18 2.74, 2.04, 1.30